Partners for C/C=C/[Si](C)(C)C: lowest calculated barriers found (electronic energies, gas phase; reactants and products apart; machine-learned potential, ±0.6 kcal/mol)

| partner | products | barrier (kcal/mol) | reaction energy (kcal/mol) |
|---|---|---|---|
| hydrogen cyanide | C=CC(C=N)[Si](C)(C)C | 36.0 | -8.3 |
| silane | CC([SiH3])C[Si](C)(C)C | 53.0 | -25.6 |
| hydrogen chloride | CC(Cl)C[Si](C)(C)C | 30.7 | -18.9 |
| pyrrole | C[C@H]1[C@H]([Si](C)(C)C)[C@H]2C=C[C@@H]1N2 | 29.2 | -2.6 |
| hydrogen fluoride | C=CC.C[Si](C)(C)F | 34.0 | -35.2 |
| formic acid | CC(C[Si](C)(C)C)OC=O | 28.0 | -16.4 |
| hydroxyborane | CCC(BO)[Si](C)(C)C | 11.4 | -33.1 |